Calculated reactions, lowest barriers found (electronic energies, gas phase; products apart; machine-learned potential)

# CC1(C)SCC=C=C(O)C1=O
  CC1(C)SCC=C2C(=O)C21O   energy change +18.8 ± 0.8 kcal/mol, barrier 30.9 ± 0.8 kcal/mol
  CC1(C)SCC=CC(=O)C1=O   energy change -26.5 ± 0.8 kcal/mol, barrier 43.2 ± 0.8 kcal/mol  ([1,3] hydrogen shift)
  CC1(C)SCC=C2OC2=C1O   energy change +33.9 ± 0.8 kcal/mol, barrier 56.6 ± 0.8 kcal/mol
  C[C@]12C[C@](O)(C=CCS1)C2=O   energy change -14.8 ± 0.8 kcal/mol, barrier 70.5 ± 2.2 kcal/mol

* * *

# OCOCSS
  C=O.OCSS   energy change +15.5 ± 0.4 kcal/mol, barrier 49.2 ± 0.4 kcal/mol  (loss of formaldehyde)
  C1OCSO1.S   energy change +28.7 ± 0.4 kcal/mol, barrier 69.0 ± 0.5 kcal/mol  (loss of hydrogen sulfide)
  O=COCSS.[H][H]   energy change +11.6 ± 0.4 kcal/mol, barrier 85.8 ± 0.4 kcal/mol  (loss of hydrogen)